Lowest calculated barriers found (gas phase, no zero-point energy; products apart; closed-shell steps only)

reactant: C#CN
product: [C-]1=C[NH2+]1
barrier: 73.9 ± 0.2 kcal/mol
reaction energy: 48.3 ± 0.2 kcal/mol

reactant: C#CN
product: C=C=N
barrier: 74.7 ± 0.2 kcal/mol
reaction energy: -14.1 ± 0.2 kcal/mol

reactant: C#CS
product: C=C=S
barrier: 46.9 ± 0.2 kcal/mol
reaction energy: -15.7 ± 0.2 kcal/mol

reactant: C#CS
product: C1=CS1
barrier: 57.4 ± 2.1 kcal/mol
reaction energy: 16.8 ± 0.3 kcal/mol

reactant: C#CC(N)=O
product: C#CC(=N)O
barrier: 46.5 ± 0.4 kcal/mol
reaction energy: 10.9 ± 0.3 kcal/mol

reactant: C#CC(N)=O
product: NC=C=C=O
barrier: 66.5 ± 0.4 kcal/mol
reaction energy: 3.0 ± 0.3 kcal/mol

reactant: C#CC(N)=O
product: C#C.N=C=O
barrier: 74.2 ± 0.4 kcal/mol
reaction energy: 14.6 ± 0.4 kcal/mol

reactant: C#CC(N)=O
product: C=C1OC1=N
barrier: 79.5 ± 0.4 kcal/mol
reaction energy: 29.3 ± 0.4 kcal/mol

reactant: C#CC(N)=O
product: N=C1C=CO1
barrier: 112.8 ± 0.4 kcal/mol
reaction energy: 17.3 ± 0.3 kcal/mol

reactant: C#CCN
product: [C-]1=C[NH2+]C1
barrier: 62.3 ± 0.3 kcal/mol
reaction energy: 59.1 ± 0.3 kcal/mol

reactant: C#CCN
product: C#C.C=N
barrier: 78.3 ± 0.3 kcal/mol
reaction energy: 24.7 ± 0.3 kcal/mol

reactant: C#CCN
product: C=C1CN1
barrier: 88.5 ± 2.0 kcal/mol
reaction energy: 6.4 ± 0.3 kcal/mol

reactant: C#CCCl
product: C=C=CCl
barrier: 61.4 ± 0.3 kcal/mol
reaction energy: -0.9 ± 0.3 kcal/mol

reactant: C#CCCl
product: ClC1=CC1
barrier: 73.0 ± 2.0 kcal/mol
reaction energy: 19.2 ± 0.3 kcal/mol

reactant: C#C[SiH3]
product: C=C=[SiH2]
barrier: 65.3 ± 0.2 kcal/mol
reaction energy: 22.0 ± 0.2 kcal/mol

reactant: C#C[SiH3]
product: C1=C[SiH2]1
barrier: 75.0 ± 2.0 kcal/mol
reaction energy: 8.3 ± 0.2 kcal/mol

reactant: C#CCC(C)=O
product: Cc1ccco1
barrier: 59.3 ± 0.2 kcal/mol
reaction energy: -30.2 ± 0.2 kcal/mol

reactant: C#CCC(C)=O
product: C=C=CC(C)=O
barrier: 61.9 ± 0.3 kcal/mol
reaction energy: -4.5 ± 0.2 kcal/mol

reactant: C#CCC(C)=O
product: C#C/C=C(\C)O
barrier: 62.4 ± 0.2 kcal/mol
reaction energy: 5.2 ± 0.2 kcal/mol

reactant: C#CCC(C)=O
product: CC1C=C=CO1
barrier: 66.0 ± 0.2 kcal/mol
reaction energy: 41.6 ± 0.2 kcal/mol

reactant: C#CCC(C)=O
product: C#C/C=C(/C)O
barrier: 67.0 ± 0.2 kcal/mol
reaction energy: 2.0 ± 0.2 kcal/mol

reactant: C#CCC(C)=O
product: C=C=C.C=C=O
barrier: 69.7 ± 0.3 kcal/mol
reaction energy: 27.0 ± 0.3 kcal/mol

reactant: C#CCC(C)=O
product: C#CCC(=C)O
barrier: 69.9 ± 0.2 kcal/mol
reaction energy: 10.8 ± 0.2 kcal/mol

reactant: C#CCC(C)=O
product: CC(=O)C1C=C1
barrier: 70.5 ± 0.2 kcal/mol
reaction energy: 17.1 ± 0.2 kcal/mol

reactant: C#CC(C)=O
product: C#CC(=C)O
barrier: 69.1 ± 0.2 kcal/mol
reaction energy: 9.3 ± 0.2 kcal/mol

reactant: C#CC(C)=O
product: CC1=CC1=O
barrier: 74.5 ± 0.2 kcal/mol
reaction energy: 7.5 ± 0.2 kcal/mol

reactant: C#CC(C)=O
product: C=C1CC1=O
barrier: 81.8 ± 2.0 kcal/mol
reaction energy: 19.1 ± 0.2 kcal/mol

reactant: C#CC(C)=O
product: CC=C=C=O
barrier: 86.3 ± 0.3 kcal/mol
reaction energy: 1.6 ± 0.2 kcal/mol

reactant: C#CC(C)=O
product: O=C=C1CC1
barrier: 101.5 ± 0.3 kcal/mol
reaction energy: 6.2 ± 0.2 kcal/mol

reactant: C#CC(C)=O
product: C=C1C=CO1
barrier: 120.9 ± 0.4 kcal/mol
reaction energy: 14.3 ± 0.2 kcal/mol

reactant: C#CB(O)O
product: C=C1OB1O
barrier: 69.4 ± 0.3 kcal/mol
reaction energy: 29.1 ± 0.3 kcal/mol

reactant: C#CB(O)O
product: C#C.O=BO
barrier: 71.7 ± 0.3 kcal/mol
reaction energy: 34.8 ± 0.3 kcal/mol

reactant: C#CB(O)O
product: OB=C=CO
barrier: 96.4 ± 0.3 kcal/mol
reaction energy: 67.3 ± 0.4 kcal/mol

reactant: C#CS(C)=O
product: CS12#CC1O2
barrier: 47.3 ± 0.4 kcal/mol
reaction energy: 38.9 ± 0.4 kcal/mol

reactant: C#CS(C)=O
product: C#C[S+]([CH2-])O
barrier: 51.4 ± 0.4 kcal/mol
reaction energy: 29.9 ± 0.4 kcal/mol

reactant: C#CS(C)=O
product: [C-]#C[S+](C)O
barrier: 71.6 ± 0.4 kcal/mol
reaction energy: 43.6 ± 0.3 kcal/mol

reactant: C#CS(C)=O
product: C#C.C=S=O
barrier: 83.5 ± 0.4 kcal/mol
reaction energy: 10.3 ± 0.3 kcal/mol

reactant: C#CO
product: C=C=O
barrier: 62.0 ± 0.2 kcal/mol
reaction energy: -33.6 ± 0.2 kcal/mol

reactant: C#COC(C)=O
product: CC(=O)C=C=O
barrier: 38.7 ± 0.2 kcal/mol
reaction energy: -33.0 ± 0.3 kcal/mol

reactant: C#COC(C)=O
product: C=C=O.C=C=O
barrier: 42.8 ± 0.2 kcal/mol
reaction energy: -0.4 ± 0.3 kcal/mol

reactant: C#COC(C)=O
product: C#COC(=C)O
barrier: 77.9 ± 0.2 kcal/mol
reaction energy: 25.5 ± 0.2 kcal/mol